Calculated reactions (gas phase, electronic energies; relative to separate molecules; closed-shell steps only; from a machine-learned potential, ±0.6 kcal/mol)

{
  "reactant": "COS(=O)(=O)OCc1ccc(F)cc1",
  "reactions_kcal_mol": [
    {
      "product": "C=C1C=CC(F)=CC1OS(=O)(=O)OC",
      "barrier": 42,
      "type": "[3,3] sigmatropic shift"
    }
  ]
}

{
  "reactant": "CN1C2=CSC1CC(C)(C)[SiH2]2",
  "reactions_kcal_mol": [
    {
      "product": "C[N+]1=CCC(C)(C)[SiH2]/C1=C/[S-]",
      "barrier": 10,
      "type": "ring opening"
    }
  ]
}

{
  "reactant": "COC(=O)CC(C)N",
  "reactions_kcal_mol": [
    {
      "product": "CO/C(O)=C/C(C)N",
      "barrier": 53
    },
    {
      "product": "CC1CC(=O)N1.CO",
      "barrier": 63,
      "type": "loss of methanol"
    },
    {
      "product": "CNC(C)CC(=O)O",
      "barrier": 80
    },
    {
      "product": "CC=N.COC(C)=O",
      "barrier": 100
    },
    {
      "product": "C=O.CC(N)C[C]O",
      "barrier": 109,
      "type": "loss of formaldehyde"
    }
  ]
}

{
  "reactant": "C=C/C=C1\\CS1.NC/C(O)=C\\Cl",
  "reactions_kcal_mol": [
    {
      "product": "C=CC[C@]1([C@@H](Cl)C(=O)CN)CS1",
      "barrier": 32,
      "type": "addition"
    }
  ]
}

{
  "reactant": "CC1CSN1N.C[SiH2]C(C)Cl",
  "reactions_kcal_mol": [
    {
      "product": "C[C@@H](CS)N(N)[Si@@H](C)[C@H](C)Cl",
      "barrier": 31
    }
  ]
}

{
  "reactant": "C=CCC#CC(N)ON",
  "reactions_kcal_mol": [
    {
      "product": "C=CCC=C=CN.N=O",
      "barrier": 44
    },
    {
      "product": "CC1CC1=C=C(N)ON",
      "barrier": 57
    },
    {
      "product": "C=CCC#C[C-](N)O[NH3+]",
      "barrier": 65,
      "type": "[1,3] hydrogen shift"
    },
    {
      "product": "C=C[C@H]1C=C1[C@H](N)ON",
      "barrier": 74
    }
  ]
}